Calculated reactions, lowest barriers found (gas phase, no zero-point energy; products apart; closed-shell steps only)

reaction, barrier, reaction energy (kJ/mol)
COC1(OC)C=C([O-])OC1=O >> COC1=CC(=O)OC1([O-])OC  71 ± 2  4 ± 2
COC1(OC)C=C([O-])OC1=O >> CO[C@@]12OC[C@@H]1C(=O)O[C-]2O  439 ± 9  222 ± 2
BCCC(N)(CC)NC >> BCCC(=N)CC.CN  231 ± 3  54 ± 3
BCCC(N)(CC)NC >> BCCC(=N)NC.CC  346 ± 3  16 ± 3
S=C1CCON=C=C1S >> N#CC(=[SH+])C(=S)CC[O-]  23 ± 3  -34 ± 9
S=C1CCON=C=C1S >> S=C1C=NOCCC1=S  182 ± 9  -80 ± 3
N=C=CCN1CCCS1 >> C1CNSC1.C=CC#N  147 ± 3  -34 ± 3
N=C=CCN1CCCS1 >> N=C=CCNCCC=S  282 ± 3  26 ± 3
N=C=CCN1CCCS1 >> N#CCCN1CCCS1  283 ± 3  -105 ± 3
C=CC(C)(Cl)OC(=C)C >> CC(=O)CC/C=C(/C)Cl  134 ± 3  -93 ± 3
C=CC(C)(Cl)OC(=C)C >> C=CC(=C)Cl.CC(C)=O  215 ± 3  9 ± 3
C=CC(C)(Cl)OC(=C)C >> C=C(C)O.C=CC(=C)Cl  289 ± 3  56 ± 3
C=CC(C)(Cl)OC(=C)C >> C=C=C.C=CC(C)(O)Cl  335 ± 3  123 ± 3
CC(O)NNS >> CC(O)[NH2+]N[S-]  142 ± 2  105 ± 2
CC(O)NNS >> CC=O.NNS  190 ± 2  65 ± 2
CC(O)NNS >> C/C=N\NS.O  238 ± 2  41 ± 2
CC(O)NNS >> CC(=O)NNS.[H][H]  343 ± 2  37 ± 2